Computed reactions, easiest found (gas phase, electronic energies; relative to separate molecules; products apart, ions in contact; closed-shell steps only; machine-learned potential)

**CCC[SiH]1CCN1**
- CCC[SiH2]CC=N: reaction energy 54 ± 2 kJ/mol   barrier 346 ± 2 kJ/mol

**C/N=C(\O)OC(F)CO**
- CN[C@@]1(O)OC[C@H](F)O1: reaction energy -44 ± 3 kJ/mol   barrier 169 ± 3 kJ/mol
- CN=C=O.OCC(O)F: reaction energy -11 ± 3 kJ/mol   barrier 185 ± 3 kJ/mol
- C/N=C1\OCC(F)O1.O: reaction energy 14 ± 3 kJ/mol   barrier 252 ± 3 kJ/mol  (loss of water)
- CN=C(O)O.O/C=C\F: reaction energy 70 ± 3 kJ/mol   barrier 309 ± 3 kJ/mol

**CC[C@@H]1C[C@]1(C)NS**
- C/C=C/CC(C)=N.S: reaction energy -17 ± 2 kJ/mol   barrier 218 ± 3 kJ/mol  (loss of hydrogen sulfide)
- CCC(C)/C(C)=N/S: reaction energy -71 ± 2 kJ/mol   barrier 253 ± 2 kJ/mol
- C.CCC1C/C1=N/S: reaction energy 109 ± 2 kJ/mol   barrier 451 ± 3 kJ/mol  (loss of methane)

**CC(=O)C1CC1.[CH2-][S+](C)C**
- C=C([O-])C1CC1.C[S+](C)C: reaction energy 3 ± 3 kJ/mol   barrier 61 ± 3 kJ/mol  (hydrogen transfer between molecules)

**C/C(S)=N\C#N.CN(C)C(O)F**
- C/C(S)=N\C(=N)OC(F)N(C)C: reaction energy -52 ± 4 kJ/mol   barrier 187 ± 4 kJ/mol  (addition)
- C=C(S)[N-]C(=N)[N+](C)(C)C(O)F: reaction energy 46 ± 4 kJ/mol   barrier 210 ± 4 kJ/mol  (addition)
- C/C(=N\C#N)OC(F)N(C)C.S: reaction energy -8 ± 4 kJ/mol   barrier 252 ± 4 kJ/mol

**CC[C@@H]1O[C@@H]1C(=S)Br**
- C/C=C/O/C=C(\S)Br: reaction energy 12 ± 2 kJ/mol   barrier 146 ± 3 kJ/mol
- Br.CCC1OC1=C=S: reaction energy 161 ± 2 kJ/mol   barrier 210 ± 2 kJ/mol  (loss of hydrogen bromide)
- C/C=C/O/C=C(/S)Br: reaction energy 9 ± 2 kJ/mol   barrier 224 ± 2 kJ/mol
- C/C=C/C(O)C(=S)Br: reaction energy -48 ± 2 kJ/mol   barrier 257 ± 2 kJ/mol
- CCC1O/C1=C(/S)Br: reaction energy 48 ± 2 kJ/mol   barrier 260 ± 2 kJ/mol  ([1,3] hydrogen shift)
- CCCC(=O)C(=S)Br: reaction energy -87 ± 2 kJ/mol   barrier 275 ± 9 kJ/mol
- OC(C(=S)Br)C1CC1: reaction energy -18 ± 2 kJ/mol   barrier 285 ± 2 kJ/mol